Computed reactions, easiest found (electronic energies, gas phase; products apart; ±0.02 eV)

Reactions of CC(=N)NC(C)(C)N

| product | barrier (eV) | reaction energy (eV) |
|---|---|---|
| CC(=N)N.CC(C)=N | 1.91 | +0.62 |
| CC(=N)[N-]C(C)(C)[NH3+] | 1.94 | +1.75 |
| C/C(N)=N\C(C)(C)N | 2.01 | +0.18 |
| C/C(N)=N/C(C)(C)N | 2.15 | -0.03 |
| CC#N.CC(C)=N.N | 2.51 | +0.97 |
| CC(=N)N=C(C)C.N | 2.54 | +0.68 |
| C=C(N)NC(C)(C)N | 2.86 | +0.54 |
| C.CC(=N)NC(C)=N | 3.88 | +0.37 |